[R]CC(=O)C=C with hydrogen cyanide ([4+2] cycloaddition): computed barriers for 11 substituents R (gas phase, electronic energies; relative to separate molecules; lowest routes found; ±0.6 kcal/mol)

R = methylsulfinyl: C#N.C=CC(=O)CS(C)=O → CS(=O)CC1=CCN=CO1

barrier, reaction energy (kcal/mol)
- H  27.6  -15.0
- methylsulfinyl  27.4  -14.7
- hydroxy  28.8  -12.3
- trifluoromethyl  25.0  -16.5
- methoxycarbonyl  25.8  -15.3
- cyano  26.9  -16.3
- bromo  27.1  -16.1
- methoxy  29.2  -15.5
- acetamido  29.2  -12.8
- carboxymethyl  29.0  -13.8
- silyl  28.5  -13.9